NC(=O)CC(=O)O with 6 partners: lowest calculated barriers found (gas phase, no zero-point energy; relative to separate molecules; ±0.7 kcal/mol)

methylenetrimethylphosphorane: CP(C)(C)(C)OC(=N)CC(=O)O, barrier -3.4 kcal/mol, ΔE -14.8 kcal/mol
hydrogen bromide: NC(O)(Br)CC(=O)O, barrier 6.6 kcal/mol, ΔE 0.7 kcal/mol
formic acid: NC(O)(CC(=O)O)OC=O, barrier 22.2 kcal/mol, ΔE 5.5 kcal/mol
vinyl alcohol: NC(O)(CC=O)CC(=O)O, barrier 23.5 kcal/mol, ΔE -8.6 kcal/mol
hydroxylamine: NC(=O)CC(O)(O)NO, barrier 29.9 kcal/mol, ΔE -4.2 kcal/mol
1-methoxybutadiene: C=CCC(OC)O/C(N)=C/C(=O)O, barrier 34.9 kcal/mol, ΔE -2.3 kcal/mol